Computed reactions and barriers (electronic energies, gas phase; products apart; closed-shell steps only)

CN(/C=C/[SiH3])[CH2:1][N:2](C)[CH3:3]>>CN(/C=C/[SiH3])[CH3:1].C[N:2]=[CH2:3]
broken C1–N2, C3–H4; formed C1–H4
ΔE = 78 ± 3 kJ/mol, Ea = 327 ± 9 kJ/mol